Computed barriers for different R in [R]C(=C)C with N,N-dimethylvinylamine (addition) (gas phase, electronic energies; relative to separate molecules; lowest routes found; ±0.7 kcal/mol)

R = cyanomethyl: C=C(C)CC#N.C=CN(C)C → C=C(CC#N)CC(C)N(C)C

barrier, kcal/mol
C=C(C)C(F)(F)F.C=CN(C)C → C=C(CC(C)N(C)C)C(F)(F)F: 37.1
C=C(C)CC#N.C=CN(C)C → C=C(CC#N)CC(C)N(C)C: 37.7
C=C(C)O.C=CN(C)C → C=C(O)CC(C)N(C)C: 38.2
C=CC.C=CN(C)C → C=CCC(C)N(C)C: 38.5
C=C(C)F.C=CN(C)C → C=C(F)CC(C)N(C)C: 38.5
C=C(C)CC(C)=O.C=CN(C)C → C=C(CC(C)=O)CC(C)N(C)C: 39.5